Computed reactions, easiest found (gas phase, electronic energies; relative to the pair in contact; products in contact)

{
  "reactant": "O=C1C=CC(=O)C(c2ccco2)=C1.[Cl-]",
  "reactions_kcal_mol": [
    {
      "product": "O=C1C=CC(=O)C(/C([O-])=C/C=C/Cl)=C1",
      "barrier": 46.0,
      "reaction_energy": 21.6,
      "error": 2.3
    },
    {
      "product": "O=C=C(/C=C([O-])\\C=C/Cl)c1ccco1",
      "barrier": 73.0,
      "reaction_energy": 52.4,
      "error": 2.2
    },
    {
      "product": "O=C=C/C=C([O-])\\C=C(/Cl)c1ccco1",
      "barrier": 73.8,
      "reaction_energy": 54.9,
      "error": 1.0
    },
    {
      "product": "Clc1ccco1.O=C1C=C=C([O-])C=C1",
      "barrier": 82.3,
      "reaction_energy": 68.0,
      "error": 2.2,
      "type": "substitution at carbon"
    }
  ]
}
{
  "reactant": "CC(=O)[O-].NCC1=CC(=O)C=CC1=O",
  "reactions_kcal_mol": [
    {
      "product": "CC(=O)OC1C(=O)C=CC([O-])=C1CN",
      "barrier": 13.9,
      "reaction_energy": 11.4,
      "error": 1.0,
      "type": "addition"
    },
    {
      "product": "CC(=O)O.N/C=C1/C=C([O-])C=CC1=O",
      "barrier": 29.1,
      "reaction_energy": 1.0,
      "error": 1.0,
      "type": "hydrogen transfer between molecules"
    }
  ]
}